Isomers, calculated energies in kcal/mol (electronic energies, gas phase; best shapes found; machine-learned potential, ±0.6 kcal/mol)

C=CC(C)CC(=O)F  0.0
C=CCCCC(=O)F  0.0
O=C(F)CC1CCC1  3.6
O[C@]1(F)C[C@@H]2C[C@H]1C2  11.4
O/C(F)=C\C1CCC1  27.7
O/C(F)=C/C1CCC1  27.9

---

O=C(F)Cc1cccs1  0.0
O/C(F)=C/c1cccs1  19.5
O=C(F)/C=C\C=C/C=S  31.8
C=C=CC(=S)CC(=O)F  44.2

---

CC1(F)COCC1=S  0.0
C=C(C)COC(F)=S  0.5
CC1(C(F)=S)COC1  15.2
CC(=C=S)COCF  15.9

---

CC1CC(=O)N(C)C1=O  0.0
C/N=C1/CC(C)C(=O)O1  22.9
COC1=NC(=O)CC1C  25.2
CC1=C(O)N(C)C(=O)C1  26.1
CC1C=C(O)N(C)C1=O  26.4
CNC(=O)C(C)C=C=O  37.3
CNC(=O)CC(C)=C=O  39.0

---

C=CC(S)C=O  0.0
O/C=C/C=C\S  1.0
C=CC(O)C=S  6.9
O[C@H]1C[C@H]2S[C@@H]12  8.0
O[C@H]1C=C[C@H]1S  13.7
S[C@@H]1C[C@@H]2O[C@H]12  25.1
O[C@H]1[C@H]2[C@@H](S)[C@@H]12  30.9

---

CNC1OCC(=O)O1  0.0
CN1COC(=O)C1O  3.5
C/N=C\OC(=O)CO  9.0
C=NCOC(=O)CO  14.1
CN1COC(=O)CO1  40.7
CN(C=O)OCC=O  50.1
C[NH+]1COC([O-])=CO1  96.2

---

CC(C)[C@H]1SB[C@@H](C)C[C@@H]1C  0.0
C[BH-]1C2CC(C)C(C(C)C)[S+]12  14.6
C=CCC1[BH-](C)[S+]1CC(C)C  35.3

---

C=C1CC(F)(C2CSC2)CO1  0.0
C#CCC(F)(CO)C1CSC1  26.2
C=C=CC(F)(CO)C1CSC1  27.1

---

C=COC(N)/C(O)=N/C  0.0
CN(CC=O)/C(O)=C/N  0.0
CN(/C(O)=C/N)C1CO1  18.4
C[NH+](/C([O-])=C/N)C1CO1  41.4
CN(/C(O)=C/N)C1[CH-][OH+]1  81.7

---

NC(=O)C(=P)C=O  0.0
N=C(O)C(=P)C=O  17.0
N=C(P)C(=O)C=O  28.2
O=CC1(P)NC1=O  38.0